Calculated barriers (electronic energies, gas phase; relative to separate molecules; closed-shell steps only; from a machine-learned potential)

# Nc1ccc([N+](=O)[O-])cc1
* Nc1ccc(ON=O)cc1, barrier 67.4 ± 0.7 kcal/mol
* N=C1C=CC([N+](=O)[O-])=CC1, barrier 81.4 ± 0.7 kcal/mol

* * *

# C#[N+][O-].OB(O)c1ccccc1
* OB(O)[C@]12C=CC=C[C@H]1C=NO2, barrier 15.9 ± 0.8 kcal/mol
* OB(O)[C@]12C=CC=C[C@H]1ON=C2, barrier 18.5 ± 0.9 kcal/mol
* OB(O)C1=C[C@H]2C=NO[C@H]2C=C1, barrier 19.4 ± 0.9 kcal/mol
* O/N=C\OB(O)c1ccccc1, barrier 30.0 ± 0.8 kcal/mol
* [O-][N+]1=C[C@H]2C=C[C@@H]1C(B(O)O)=C2, barrier 38.6 ± 2.2 kcal/mol
* [O-][N+]#CC1C=CCC(B(O)O)=C1, barrier 44.5 ± 0.9 kcal/mol
* [O-][N+]#C[C@@H]1C=C[C@@H](B(O)O)C=C1, barrier 47.0 ± 1.0 kcal/mol

* * *

# C#CC([SiH3])CC#CO
* C=C=C(O)C=C=C[SiH3], barrier 32.7 ± 0.6 kcal/mol
* C#CC([SiH3])CC=C=O, barrier 60.6 ± 0.6 kcal/mol

* * *

# NC(=C=C(S)CCl)O[SiH3]
* N/C(=C\C(=S)CCl)O[SiH3], barrier 33.9 ± 0.6 kcal/mol
* N=C(C#CCCl)O[SiH3].S, barrier 34.5 ± 0.7 kcal/mol
* N/C(=C/C(=S)CCl)O[SiH3], barrier 35.8 ± 0.6 kcal/mol
* NC#CC(=S)CCl.O[SiH3], barrier 46.8 ± 0.6 kcal/mol
* N=C=C([SiH2]O)C(S)CCl, barrier 55.2 ± 0.6 kcal/mol
* CCl.NC(=C=C=S)O[SiH3], barrier 84.3 ± 0.6 kcal/mol

* * *

# B.N#CCc1ccccc1
* BC1CC=CC=C1CC#N, barrier 11.5 ± 0.7 kcal/mol
* BC1C=CC(CC#N)=CC1, barrier 11.7 ± 0.7 kcal/mol
* BC1C=CCC=C1CC#N, barrier 37.1 ± 0.7 kcal/mol
* B[C@H]1C=CC=C[C@@H]1CC#N, barrier 37.2 ± 0.8 kcal/mol
* B[C@@H]1C=C[C@@H](CC#N)C=C1, barrier 38.2 ± 0.8 kcal/mol
* BC1C=CCC(CC#N)=C1, barrier 38.6 ± 0.8 kcal/mol
* BC1(CC#N)C=CCC=C1, barrier 38.9 ± 0.8 kcal/mol

* * *

# C=CC(=C)C(=C)S
* C=C/C(C)=C1\CS1, barrier 40.7 ± 0.5 kcal/mol
* C=C(S)C1=CCC1, barrier 41.5 ± 0.5 kcal/mol
* C=C1CCSC1=C, barrier 53.2 ± 2.1 kcal/mol
* C=CC(=C)C(C)=S, barrier 53.3 ± 0.5 kcal/mol

* * *

# CC(=O)Nc1cccc(C2CCC2)c1
* CC(=O)/N=C1\C=CC=C(C2CCC2)C1, barrier 81.3 ± 1.0 kcal/mol

* * *

# CCC(N)NS.S=C(Br)C1=CC1
* CC[C@H](N)N(S)S[C@@H](Br)C1=CC1, barrier 41.9 ± 0.8 kcal/mol

* * *

# CC(C)c1cccc(C2CCC2)c1
* C=C(CC)c1cccc(C(C)C)c1, barrier 79.9 ± 2.1 kcal/mol

* * *

# C1NN=C(P2CC2)N1
* C=[NH+][C-](N=N)P1CC1, barrier 41.0 ± 0.6 kcal/mol
* [C]1NCNN1P1CC1, barrier 44.3 ± 0.6 kcal/mol
* C1=[NH+]C(P2CC2)[N-]N1, barrier 66.3 ± 0.6 kcal/mol
* C1=[NH+][C-](P2CC2)NN1, barrier 75.9 ± 0.6 kcal/mol
* CC/P=C1\N=NCN1, barrier 85.1 ± 0.7 kcal/mol

* * *

# O=C(O)Cc1ccccc1.O=[O+][O-]
* O=C(O)CC1=CC=C[C@H]2OOO[C@@H]12, barrier 14.1 ± 0.6 kcal/mol
* O=C(O)Cc1cccc(OOO)c1, barrier 33.4 ± 2.1 kcal/mol
* O=C(O)Cc1ccc(OOO)cc1, barrier 34.0 ± 2.1 kcal/mol

* * *

# C=C1/C(=C(/C)OC)C1N
* C=C(C=N)/C=C(/C)OC, barrier 45.4 ± 2.1 kcal/mol
* C=C(OC)C1=C(C)C1N, barrier 60.3 ± 0.7 kcal/mol